Lowest calculated barriers found (gas phase, no zero-point energy; products apart; from a machine-learned potential, ±0.02 eV)

Reactions of CCOC(O)OCN
→ CCOC=O.NCO: barrier 1.87 eV   ΔE = +0.04 eV
→ CCO.NCOC=O: barrier 1.97 eV   ΔE = +0.02 eV  (loss of ethanol)
→ C=N.CCOC(O)O: barrier 2.36 eV   ΔE = +0.75 eV